Calculated reactions and barriers (gas phase, electronic energies; products apart; from a machine-learned potential, ±0.6 kcal/mol)

CO[CH:1](CN)[CH2:2][O:3]C#[N:4]>>C(=[O:3])=[NH:4].CO[C:1](CN)=[CH2:2]
broken C1–H5, C2–O3; formed N4–H5
Ea = 39.8 kcal/mol, reaction energy -14.2 kcal/mol

CO[CH:1](C[NH2:2])[CH2:3][O:4]C#N>>CO[C:1](C[NH2:2])=[CH2:3].N#C[OH:4]
broken C1–H5, N2–H6, C3–O4; formed N2–H5, O4–H6
Ea = 64.2 kcal/mol, reaction energy 10.5 kcal/mol

C[O:1][CH:2](CN)[CH2:3]OC#N>>C[OH:1].N#CO/[CH:3]=[CH:2]/CN
broken O1–C2, C3–H4; formed O1–H4
Ea = 70.0 kcal/mol, reaction energy 17.9 kcal/mol

COC(CO[C:2]#[N:3])[CH2:1]N>>CO[C@H]1CO[C:2](=[NH:3])[C@H:1]1N
broken C1–H4; formed C1–C2, N3–H4
Ea = 81.7 kcal/mol, reaction energy -22.1 kcal/mol